[1,6] hydrogen shift, calculated (gas phase, electronic energies; closed-shell steps only)

reaction energy in kJ/mol
CC(=O)CCC(=N)[O-] → C=C([O-])CCC(N)=O: -8 ± 2
CC(=O)CCC(=N)[O-] → C=C([O-])CCC(=N)O: +55 ± 2
C=NC(=C)C(O)CC(=O)S → C=[N+]=C(C)C(O)CC(=O)[S-]: +83 ± 3
CC(=O)CN(C)C[SiH3] → CC(=[OH+])CN(C)C[SiH2-]: +255 ± 9